Calculated relative energies of isomers, kcal/mol (gas phase, electronic energies; best shapes found; from a machine-learned potential, ±0.6 kcal/mol)

isomer,energy
N#CCC(=O)SCC=O,0
N#C/C=C1\OCC(O)S1,8
N#CCC(=S)OCC=O,13
N=C1CC(=S)OC=CO1,23
N#CCC(=S)O/C=C/O,23
N#C/C=C1\OCCOS1,32
OC1COC(=S)C=C=N1,46